[1,5] shift of a group, calculated barrier (gas phase, no zero-point energy; closed-shell steps only)

(barrier; kcal/mol)
- CC1=CN2CC2C1=N → CC1=C2NCC2N=C1: 56.4 ± 2.1
- CC1(F)C=CC=NC1 → CN1C=CC=C(F)C1: 69.5 ± 0.6
- COCSC=C=C=S → COCSC#CC=S: 37.8 ± 0.6
- [OH+]=CCc1ccncc1 → C=c1cc[n+](=CO)cc1: 83.6 ± 0.8
- C[C@@H]1N=C(N)C=N[C@H]1C=O → CC1C=NC=C(N)N1C=O: 41.6 ± 0.7
- OCC1C=[NH+]C([SiH3])=C1 → OCC1C=CC([SiH3])=[NH+]1: 21.6 ± 0.6